Isomers, calculated energies in kcal/mol (gas phase, electronic energies; best shapes found; machine-learned potential, ±0.6 kcal/mol)

| isomer | energy |
|---|---|
| C=NC=C(CC)CC | 0.0 |
| C=C/C(=C\CN)CC | 1.8 |
| C/C=C(/CC)C1CN1 | 12.8 |
| C=[NH+][CH-]/C(=C\C)CC | 27.7 |

---

| isomer | energy |
|---|---|
| C/N=C1/CC=C(C)NC1 | 0.0 |
| C/N=C(C)/C=C\C(C)=N | 9.8 |
| C=NC(=C)CCC(C)=N | 11.2 |
| C=N[C@@]12CN[C@H](C)[C@@H]1C2 | 14.4 |
| CNC12CC=C(C)N1C2 | 16.7 |
| C/N=C1\[CH-][NH+]=C(C)CC1 | 16.9 |